Calculated relative energies of isomers, kcal/mol (gas phase, electronic energies; best shapes found; machine-learned potential, ±0.7 kcal/mol)

| isomer | energy |
|---|---|
| C=C(N)P1O[C@@H](SC)C[C@@H]1O | 0 |
| CS[C@@H]1C[C@@H](O)CC(=N)PO1 | 3 |
| C=C1N[C@@H](O)C[C@H](SC)OP1 | 10 |
| C=C(N)POC(/C=C\O)SC | 17 |
| C=C([NH3+])[P-]OC(/C=C\O)SC | 62 |

| isomer | energy |
|---|---|
| CC(C)(S)C=S | 0 |
| CS/C=C(/C)S | 1 |
| CS/C(C)=C\S | 2 |
| CSC(C)C=S | 2 |
| CC(C)([S-])C=[SH+] | 43 |

| isomer | energy |
|---|---|
| C=C1SCCCC1(N)C=O | 0 |
| C=C1SCCCC(=N)C1O | 4 |
| C[C@@]12N[C@]1(C=O)CCCS2 | 8 |
| C=CSCCCC(=N)C=O | 16 |
| C=CCC(N)(C=O)C(C)=S | 18 |

| isomer | energy |
|---|---|
| CO/C(CN)=C1\CNOP1 | 0 |
| CO[C@@]1(CN)[C@H]2CNOP21 | 1 |
| CO[C@@]1([C@H]2CNOP2)CN1 | 12 |

| isomer | energy |
|---|---|
| CC(Cl)/C(N)=C(/Cl)C#N | 0 |
| CC1(Cl)C(=N)C(Cl)=C1N | 16 |
| C=C(Cl)/C(N)=C(/Cl)C=N | 19 |
| C/C(Cl)=C(/N)C(Cl)=C=N | 31 |
| CC1(Cl)N[C]C(Cl)=C1N | 34 |
| C/C(Cl)=C(/N)C1(Cl)C=N1 | 44 |

| isomer | energy |
|---|---|
| CC/C(=C/N)C(=O)CC=O | 0 |
| CC/C(=C\N)C(=O)CC=O | 1 |
| C/C=C1\C(=O)[C@@H](C)O[C@H]1N | 2 |
| C=COC(N)C(=C=O)CC | 29 |

| isomer | energy |
|---|---|
| C[C@@H]1CN[C@H](O)[C@H](SS)O1 | 0 |
| C[C@H]1O[C@@H](SS)CN1CO | 6 |
| C[C@@H]1CN(O)C[C@H](SS)O1 | 33 |
| C/C=C/N(O)CC(O)SS | 46 |
| CC(O)CN(O)/C=C/SS | 46 |

| isomer | energy |
|---|---|
| CC(=N)C(CN)CC(C)=O | 0 |
| CC(=N)C(C)(CN)C(C)=O | 2 |
| CC(=N)[C@@]1(CN)C[C@]1(C)O | 18 |

| isomer | energy |
|---|---|
| CC(C)C(=O)SCO | 0 |
| CC(C)C1(O)OCS1 | 18 |
| CC(C)=C(O)SCO | 19 |

| isomer | energy |
|---|---|
| C=C=C=C(C)C1=CCCC1O | 0 |
| C=C=C=C(C)/C=C/CCC=O | 10 |
| CC1=C2[C@@H](CC#C1)CC[C@@H]2O | 21 |
| CC1=C2[C@@H](CC#C1)CC[C@H]2O | 23 |